Computed activation energies (gas phase, electronic energies; closed-shell steps only)

{
  "reactant": "CC[C@@]1(OC(=N)O)C[C@@H]1O",
  "reactions_kj_mol": [
    {
      "product": "CC[C@@]1(OC(N)=O)C[C@@H]1O",
      "barrier": 165,
      "error": 3,
      "type": "[1,3] hydrogen shift"
    },
    {
      "product": "CC[C@@]1(O)C[C@@H]1O.N=C=O",
      "barrier": 204,
      "error": 3,
      "type": "loss of isocyanic acid"
    },
    {
      "product": "CC[C@@]12C[C@@H]1OC(=N)O2.O",
      "barrier": 275,
      "error": 3,
      "type": "loss of water"
    },
    {
      "product": "CC[C@@]1(OC#N)C[C@@H]1O.O",
      "barrier": 308,
      "error": 3,
      "type": "loss of water"
    }
  ]
}

* * *

{
  "reactant": "CO/C=C(\\C)OC#N",
  "reactions_kj_mol": [
    {
      "product": "C=C=COC.N=C=O",
      "barrier": 201,
      "error": 2,
      "type": "loss of isocyanic acid"
    },
    {
      "product": "CC#COC.N=C=O",
      "barrier": 215,
      "error": 2,
      "type": "loss of isocyanic acid"
    },
    {
      "product": "COc1[nH+][c-]oc1C",
      "barrier": 308,
      "error": 2
    },
    {
      "product": "CC(C)(C=O)OC#N",
      "barrier": 316,
      "error": 3,
      "type": "[1,3] shift of a group"
    }
  ]
}

* * *

{
  "reactant": "OCC1C=C2CC=C(O2)O1",
  "reactions_kj_mol": [
    {
      "product": "O=C1O[C@@]2(/C=C\\CO)C[C@@H]12",
      "barrier": 13,
      "error": 2,
      "type": "[3,3] sigmatropic shift"
    },
    {
      "product": "O=C1O[C@@]2(/C=C/CO)C[C@@H]12",
      "barrier": 16,
      "error": 2,
      "type": "[3,3] sigmatropic shift"
    },
    {
      "product": "C1=CC2CC=C(O1)O2.C=O",
      "barrier": 244,
      "error": 2,
      "type": "loss of formaldehyde"
    }
  ]
}

* * *

{
  "reactant": "F[C]C1=C(C=S)C1",
  "reactions_kj_mol": [
    {
      "product": "C=C(C#CF)C=S",
      "barrier": 6,
      "error": 2,
      "type": "ring opening"
    },
    {
      "product": "C=C(F)C#CC=S",
      "barrier": 21,
      "error": 3
    },
    {
      "product": "F[C@@H]1C2=C(C=S)[C@H]21",
      "barrier": 92,
      "error": 2
    }
  ]
}

* * *

{
  "reactant": "ON1SNCC1F",
  "reactions_kj_mol": [
    {
      "product": "FC1=NSNC1.O",
      "barrier": 196,
      "error": 9,
      "type": "loss of water"
    },
    {
      "product": "OC1CNSN1F",
      "barrier": 210,
      "error": 2
    },
    {
      "product": "O=NC(F)CNS",
      "barrier": 214,
      "error": 2
    },
    {
      "product": "ONC(F)CN=S",
      "barrier": 252,
      "error": 2
    },
    {
      "product": "OC1(F)CNSN1",
      "barrier": 349,
      "error": 2
    }
  ]
}

* * *

{
  "reactant": "CNCC(F)C(C)(C)Cl",
  "reactions_kj_mol": [
    {
      "product": "C=C(C)C(F)CNC.Cl",
      "barrier": 237,
      "error": 3,
      "type": "loss of hydrogen chloride"
    },
    {
      "product": "CNCC(F)=C(C)C.Cl",
      "barrier": 243,
      "error": 3,
      "type": "loss of hydrogen chloride"
    },
    {
      "product": "C[NH2+]CC(F)=C(C)C.[Cl-]",
      "barrier": 245,
      "error": 3,
      "type": "loss of chloride"
    },
    {
      "product": "CNCC(C)(C)C(F)Cl",
      "barrier": 286,
      "error": 3
    }
  ]
}